Computed reactions and their energies (gas phase, electronic energies; reactants and products apart; closed-shell steps only; machine-learned potential, ±0.7 kcal/mol)

reaction, reaction energy (kcal/mol)
C=NCOC(=O)CC(=C)Cl>>CC1(Cl)CN=COC(=O)C1  -21
C=NCOC(=O)CC(=C)Cl>>C=C=CC(=O)OCN=C.Cl  28
C=NCOC(=O)CC(=C)Cl>>[CH]NCOC(=O)CC(=C)Cl  34
C=NCOC(=O)CC(=C)Cl>>C=C(Cl)C1CNCOC1=O  -12
C=NCOC(=O)CC(=C)Cl>>C=NCOC1C=C(Cl)CO1  18
C[C@H]1O[C@@H]1C(=O)C=N>>CC1OC=C(C=N)O1  -10
C[C@H]1O[C@@H]1C(=O)C=N>>C=CC(O)C(=O)C=N  -9
C[C@H]1O[C@@H]1C(=O)C=N>>C[C@H]1O[C@@H]1C(O)=C=N  21
C[C@H]1O[C@@H]1C(=O)C=N>>CC1O/C1=C(/O)C=N  12
CC[C@]1([C@@H](O)F)OC[C@]1(C)F>>CC[C@]1(C=O)OC[C@]1(C)F.F  13
CC[C@]1([C@@H](O)F)OC[C@]1(C)F>>CC[C@@H]1OC[C@]1(C)F.O=CF  12
C/C=C(\O)P.CNSC#N>>CNSC(=N)C(C)C(=O)P  -24
C/C=C(\O)P.CNSC#N>>CNS/C=N/C(C)C(=O)P  -16